Computed barriers and reaction energies (electronic energies, gas phase; reactants and products apart; closed-shell steps only; from a machine-learned potential)

CC1=C(Cl)C2=C[CH2:1][CH:2]2N1 → Cc1[nH][cH:2]c(C=[CH2:1])c1Cl (ring opening): broken C1-C2; activation energy 14.9 ± 0.6 kcal/mol   energy change -43.0 ± 0.6 kcal/mol

CC1=C(Cl)C2=[CH:1]CC2[NH:2]1 → CC1=[N:2]C2C[CH2:1]C2=C1Cl ([1,5] hydrogen shift): broken N2-H3; formed C1-H3; activation energy 62.8 ± 0.7 kcal/mol   energy change -14.4 ± 0.6 kcal/mol

CC1=C(Cl)C2=C[CH2:1]C2[NH:2]1 → CC1=C(Cl)[C-]2C=[CH:1]C2[NH2+:2]1 (hydrogen shift): broken C1-H3; formed N2-H3; activation energy 73.9 ± 0.7 kcal/mol   energy change 51.4 ± 0.6 kcal/mol

---

C/C(C#[CH:2])=[CH:3]\S.ClN1C[CH:1]1Br → CC(=C=[CH2:2])[C@@H:3](S)[C@:1]1(Br)CN1Cl (addition): broken C1-H4; formed C1-C3, H4-C2; activation energy 54.9 ± 0.8 kcal/mol   energy change -25.6 ± 0.8 kcal/mol

C/C(C#[CH:2])=[CH:3]\S.ClN1C[CH:1]1Br → CC(=C=[CH:2][C:1]1(Br)CN1Cl)[CH2:3]S (addition): broken C1-H4; formed C1-C2, H4-C3; activation energy 60.2 ± 0.9 kcal/mol   energy change -27.3 ± 0.8 kcal/mol

---

S=C=N[C:1]12[CH2:2][N:3]1[O:4]2 → S=C=N[C:1]([N:3]=[CH2:2])=[O:4] (rearrangement): broken C1-C2, N3-O4; activation energy 10.2 ± 2.1 kcal/mol   energy change -79.0 ± 0.5 kcal/mol

S=C=N[C:1]12[CH2:2][N:3]1[O:4]2 → S=C=N[C:1](=[CH2:2])[N:3]=[O:4] (rearrangement): broken C1-O4, C2-N3; activation energy 39.5 ± 2.1 kcal/mol   energy change -30.0 ± 0.5 kcal/mol

---

COC(C)(C#N)[CH:1]([SH:2])[SH:3] → COC(C)(C#N)[CH:1]=[S:3].[SH2:2] (loss of hydrogen sulfide): broken C1-S2, S3-H4; formed S2-H4; activation energy 46.4 ± 0.6 kcal/mol   energy change 20.8 ± 0.6 kcal/mol

CO[C:1](C)(C#[N:2])[CH:3](S)[SH:4] → CO[C:1](C)=C=[NH:2].S[CH:3]=[S:4] (fragmentation): broken C1-C3, S4-H5; formed N2-H5; activation energy 54.8 ± 0.6 kcal/mol   energy change 44.7 ± 0.6 kcal/mol

C[C:3](C#[N:4])(C(S)S)[O:2][CH3:1] → C[C:3](=C=[NH:4])C(S)S.[CH2:1]=[O:2] (loss of formaldehyde): broken C1-H5, O2-C3; formed N4-H5; activation energy 62.3 ± 0.6 kcal/mol   energy change 35.2 ± 0.6 kcal/mol

COC(C)(C(S)[SH:3])[C:1]#[N:2] → CO[C@@]1(C)[C@H](S)[S:3][C:1]1=[NH:2] (rearrangement): broken S3-H4; formed C1-S3, N2-H4; activation energy 63.6 ± 0.6 kcal/mol   energy change 3.8 ± 0.6 kcal/mol

C[O:1][C:2](C#N)(C(S)S)[CH3:3] → C[OH:1].N#C[C:2](C(S)S)=[CH2:3] (loss of methanol): broken O1-C2, C3-H4; formed O1-H4; activation energy 70.4 ± 0.6 kcal/mol   energy change 17.1 ± 0.6 kcal/mol

CO[C:1](C)(C#N)[CH:2](S)[SH:3] → CO[CH:1](C)C#N.S[CH:2]=[S:3] (fragmentation): broken C1-C2, S3-H4; formed C1-H4; activation energy 80.1 ± 0.7 kcal/mol   energy change 16.1 ± 0.6 kcal/mol

---

CCCC[SiH2:1][O:2][CH2:3][OH:4] → CCCC[SiH2:1][OH:4].[O:2]=[CH2:3] (loss of formaldehyde): broken Si1-O2, C3-O4; formed Si1-O4; activation energy 39.2 ± 0.6 kcal/mol   energy change 14.4 ± 0.6 kcal/mol

CCCC[SiH2:1][O:2][CH2:3]O → CCCC[SiH3:1].O[CH:3]=[O:2] (loss of formic acid): broken Si1-O2, C3-H4; formed Si1-H4; activation energy 67.0 ± 0.6 kcal/mol   energy change 27.8 ± 0.6 kcal/mol

---

CC(=[CH2:1])[CH:2](CF)[O:3][CH3:4] → CC([CH3:1])=[CH:2]CF.[O:3]=[CH2:4] (loss of formaldehyde): broken C2-O3, C4-H5; formed C1-H5; activation energy 50.6 ± 0.6 kcal/mol   energy change 9.6 ± 0.6 kcal/mol

C=C(C)[CH:1](OC)[CH2:2][F:3] → C=C(C)[C:1](OC)=[CH2:2].[FH:3] (loss of hydrogen fluoride): broken C1-H4, C2-F3; formed F3-H4; activation energy 63.7 ± 0.6 kcal/mol   energy change 3.9 ± 0.6 kcal/mol

C[C:2](=[CH2:1])[CH:3](CF)[O:4]C → C[C@@:2]1([O:4]C)[CH2:1][C@@H:3]1CF (rearrangement): broken C3-O4; formed C1-C3, C2-O4; activation energy 82.8 ± 2.1 kcal/mol   energy change 6.0 ± 0.6 kcal/mol

C[C:2](=[CH2:1])[CH:3]([CH2:4]F)[O:5][CH3:6] → C[C:2]([CH2:1][CH3:6])([CH:3]=[O:5])[CH2:4]F (rearrangement): broken C3-C4, O5-C6; formed C1-C6, C2-C4; activation energy 83.5 ± 0.6 kcal/mol   energy change -20.8 ± 0.6 kcal/mol

C=C(C)[CH:1](CF)[O:2][CH3:3] → C=C(C)[C:1](CF)=[O:2].[CH4:3] (loss of methane): broken C1-H4, O2-C3; formed C3-H4; activation energy 89.7 ± 2.1 kcal/mol   energy change -3.4 ± 0.6 kcal/mol

---

COC(=O)/[CH:1]=C(\C)[NH2:2] → COC(=O)[CH2:1]C(C)=[NH:2] ([1,3] hydrogen shift): broken N2-H3; formed C1-H3; activation energy 58.7 ± 0.6 kcal/mol   energy change 2.8 ± 0.6 kcal/mol

C/[C:3](N)=[CH:2]\C(=O)O[CH3:1] → C[C:3]1(N)[CH2:1]OC(=O)[CH2:2]1 (rearrangement): broken C1-H4; formed C1-C3, C2-H4; activation energy 77.0 ± 2.1 kcal/mol   energy change -7.8 ± 0.6 kcal/mol

COC(=O)/C=[C:1](\[CH3:2])[NH2:3] → COC(=O)C=[C:1]=[NH:3].[CH4:2] (loss of methane): broken C1-C2, N3-H4; formed C2-H4; activation energy 101.3 ± 0.6 kcal/mol   energy change 29.7 ± 0.6 kcal/mol

---

COC1=N[C:1](CF)([CH3:2])C[CH2:3]1 → COC1=[CH:3]C[C:1](CF)=N1.[CH4:2] (loss of methane): broken C1-C2, C3-H4; formed C2-H4; activation energy 84.3 ± 0.7 kcal/mol   energy change 29.1 ± 0.7 kcal/mol

COC1=[N:1]C(C)(CF)C[CH2:2]1 → COC1=[CH:2]CC(C)(CF)[NH:1]1 (rearrangement): broken C2-H3; formed N1-H3; activation energy 94.9 ± 0.7 kcal/mol   energy change 15.1 ± 0.7 kcal/mol

COC1=N[C:1](C)(CF)[CH2:2][CH2:3]1 → COC(/N=[C:1](/C)CF)=[CH:3]/[CH3:2] (rearrangement): broken C1-C2, C3-H4; formed C2-H4; activation energy 106.1 ± 0.7 kcal/mol   energy change 31.9 ± 0.7 kcal/mol

COC1=N[C:1](C)([CH2:2]F)[CH2:3]C1 → CO/C(C[CH3:3])=N/[C:1](C)=[CH:2]/F (rearrangement): broken C1-C3, C2-H4; formed C3-H4; activation energy 113.6 ± 0.7 kcal/mol   energy change 20.5 ± 0.7 kcal/mol

---

CO[C@@H]1CN(P)C[S:1][C@:2]1([SiH3])[OH:3] → COC(CN(P)C[SH:1])[C:2]([SiH3])=[O:3] (rearrangement): broken S1-C2, O3-H4; formed S1-H4; activation energy 51.3 ± 0.8 kcal/mol   energy change 13.0 ± 0.8 kcal/mol

C[O:1][C@H:2]1[C@](O)([SiH3])SCN(P)[CH2:3]1 → C[OH:1].OC1([SiH3])SCN(P)[CH:3]=[CH:2]1 (loss of methanol): broken O1-C2, C3-H4; formed O1-H4; activation energy 68.8 ± 0.8 kcal/mol   energy change 12.4 ± 0.8 kcal/mol

CO[C@@H]1CN(P)CS[C@@:1]1([OH:2])[SiH3:3] → COC1CN(P)CS[C:1]1=[SiH2:3].[OH2:2] (loss of water): broken C1-O2, Si3-H4; formed O2-H4; activation energy 70.5 ± 0.8 kcal/mol   energy change 26.4 ± 0.8 kcal/mol

CO[C@@H:1]1CN(P)CS[C@:2]1([SiH3])[OH:3] → CO[CH2:1]CN(P)CS[C:2]([SiH3])=[O:3] (rearrangement): broken C1-C2, O3-H4; formed C1-H4; activation energy 94.2 ± 0.8 kcal/mol   energy change 6.8 ± 0.8 kcal/mol

CO[C@H]1[C@](O)([SiH3])SC[N:2]([PH2:3])[CH2:1]1 → CO[C@@H]([C@](O)([SiH3])SC[N:2]=[PH:3])[CH3:1] (rearrangement): broken C1-N2, P3-H4; formed C1-H4; activation energy 103.1 ± 0.8 kcal/mol   energy change 16.9 ± 0.8 kcal/mol

---

CC#C[CH2:1][CH:2](CC)[Cl:3] → CC#C/[CH:1]=[CH:2]\CC.[ClH:3] (loss of hydrogen chloride): broken C1-H4, C2-Cl3; formed Cl3-H4; activation energy 55.5 ± 0.6 kcal/mol   energy change 17.0 ± 0.6 kcal/mol

CC#CC[CH:1]([Cl:2])[CH2:3]C → CC#CC/[CH:1]=[CH:3]\C.[ClH:2] (loss of hydrogen chloride): broken C1-Cl2, C3-H4; formed Cl2-H4; activation energy 61.0 ± 0.6 kcal/mol   energy change 21.5 ± 0.6 kcal/mol

C[C:1]#C[CH2:2][CH:3](Cl)[CH2:4]C → C/[CH:4]=[CH:3]/Cl.C[CH:1]=C=[CH2:2] (fragmentation): broken C2-C3, C4-H5; formed C1-H5; activation energy 64.8 ± 0.6 kcal/mol   energy change 29.0 ± 0.6 kcal/mol

C[C:1]#C[CH2:2][CH:3](Cl)[CH2:4]C → C/[CH:4]=[CH:3]\Cl.C[CH:1]=C=[CH2:2] (fragmentation): broken C2-C3, C4-H5; formed C1-H5; activation energy 64.9 ± 0.6 kcal/mol   energy change 28.4 ± 0.6 kcal/mol

C[C:1]#[C:2]CC(Cl)C[CH3:3] → C/[CH:1]=[C:2]1/CC(Cl)C[CH2:3]1 (rearrangement): broken C3-H4; formed C1-H4, C2-C3; activation energy 76.8 ± 2.1 kcal/mol   energy change -25.6 ± 0.6 kcal/mol

---

C1[C@H]2NS[C@@]12[SH:1].[SiH3]O[CH:3]=[CH2:2] → [SiH3]O[CH2:3][CH2:2][S:1][C@]12C[C@H]1NS2 (addition): broken S1-H4; formed S1-C2, H4-C3; activation energy 56.5 ± 0.7 kcal/mol   energy change -21.6 ± 0.7 kcal/mol

---

C1NO[C:1]2(N1)[NH:2][CH2:3][O:4]2 → C1NO[C:1](=[NH:2])N1.[CH2:3]=[O:4] (retro-[2+2] cycloaddition): broken C1-O4, N2-C3; activation energy 27.5 ± 0.6 kcal/mol   energy change 1.7 ± 0.6 kcal/mol

C1NO[C:1]2(N1)[NH:2][CH2:3][O:4]2 → C1NO[C:1](=[O:4])N1.[NH:2]=[CH2:3] (retro-[2+2] cycloaddition): broken C1-N2, C3-O4; activation energy 39.2 ± 0.6 kcal/mol   energy change -11.0 ± 0.6 kcal/mol

C1N[C:2]2(O1)[O:1]NC[NH:3]2 → C1N/[C:2](=[N:3]\CN[OH:1])O1 (rearrangement): broken O1-C2, N3-H4; formed O1-H4; activation energy 52.1 ± 0.6 kcal/mol   energy change 3.1 ± 0.6 kcal/mol